Computed reactions, easiest found (electronic energies, gas phase; reactants and products apart; closed-shell steps only; from a machine-learned potential)

From CCN(O)/N=C\Br

| product | barrier (kcal/mol) | reaction energy (kcal/mol) |
|---|---|---|
| C=C.O/N=N/CBr | 49.0 ± 0.5 | +14.6 ± 0.5 |
| CC/N=N/C(O)Br | 53.6 ± 0.5 | -34.3 ± 0.5 |
| C#N.CCN(O)Br | 54.7 ± 2.1 | +8.6 ± 0.5 |
| Br.CCN1N=CO1 | 56.1 ± 0.5 | +17.6 ± 0.5 |
| CC(O)N/N=C\Br | 83.0 ± 0.6 | -36.5 ± 0.5 |

From CC#CC1(/N=C/C)CC1

| product | barrier (kcal/mol) | reaction energy (kcal/mol) |
|---|---|---|
| CC#N.CC=C=C1CC1 | 50.7 ± 0.6 | +13.3 ± 0.6 |
| C=C/C(C#CC)=N\CC | 56.9 ± 0.6 | -3.2 ± 0.6 |
| C/C=N/C1=C=C(C)CC1 | 62.5 ± 2.1 | +15.4 ± 0.6 |
| C=CNC1(C#CC)CC1 | 70.0 ± 0.6 | +7.0 ± 0.6 |
| C=C=C1N(CC)C12CC2 | 73.3 ± 0.6 | +39.6 ± 0.6 |
| C=C=C=C(CC)/N=C/C | 75.2 ± 0.7 | +1.6 ± 0.6 |
| C=C/N=C(\C#CC)CC | 83.7 ± 0.6 | -9.1 ± 0.6 |
| C=CC(=C=CC)/N=C/C | 90.1 ± 2.1 | -5.8 ± 0.6 |

From N/C(Cl)=C1/CCCCC1N

| product | barrier (kcal/mol) | reaction energy (kcal/mol) |
|---|---|---|
| Cl.N=C=C1CCCCC1N | 41.9 ± 0.7 | +23.0 ± 0.7 |
| CCCC/C(C=N)=C(/N)Cl | 97.0 ± 0.7 | +6.8 ± 0.7 |

From C=C1COCCC1(C)N

| product | barrier (kcal/mol) | reaction energy (kcal/mol) |
|---|---|---|
| C=C(C)C(C)(N)CC=O | 59.9 ± 0.6 | +0.8 ± 0.6 |
| C[C@@]12CCOC[C@]1(C)N2 | 75.9 ± 0.6 | +7.8 ± 0.6 |
| C=CC(C)(N)C(=C)CO | 81.6 ± 0.6 | +14.6 ± 0.6 |
| C=CCOCCC(C)=N | 99.9 ± 0.6 | +14.8 ± 0.6 |
| C=C(COCC)C(C)=N | 100.7 ± 0.6 | +10.4 ± 0.7 |

From CC(C)C(=N)Cl.NOC(F)C=O

| product | barrier (kcal/mol) | reaction energy (kcal/mol) |
|---|---|---|
| CC(C)C(=N)NOC(F)C=O.Cl | 35.1 ± 0.8 | -3.9 ± 0.8 |
| CC(C)=C(Cl)N[C@@H](O)[C@@H](F)ON | 36.0 ± 0.8 | -9.8 ± 0.8 |

From C=C/C=C(\CC)CC#N

| product | barrier (kcal/mol) | reaction energy (kcal/mol) |
|---|---|---|
| C/C=C\C(=C\C)CC#N | 39.8 ± 0.6 | +2.4 ± 0.6 |
| CCC1(CC#N)C=CC1 | 49.3 ± 0.6 | +9.9 ± 0.6 |
| C/C=C\C1(CC#N)CC1 | 62.9 ± 2.1 | +9.2 ± 0.6 |
| C=C=N.C=CC#CCC | 84.7 ± 0.6 | +61.8 ± 0.6 |
| C=C(/C=C/CC#N)CC | 89.0 ± 0.6 | -0.1 ± 0.6 |
| N#CCC1=CCCCC1 | 97.5 ± 0.7 | -18.4 ± 0.6 |